Loss of carbon dioxide: 15 computed examples (gas phase, no zero-point energy; products apart; closed-shell steps only; from a machine-learned potential)

(barrier, reaction energy; kcal/mol)
O=C(O)C(COC(F)(F)F)C(=O)O | O=C=O.OC(O)=CCOC(F)(F)F | 32.8 ± 0.9 | 15.6 ± 0.9
C#CC(CC1CCC1)C(=O)O | C=C=CCC1CCC1.O=C=O | 41.7 ± 0.5 | -7.7 ± 0.5
C=C(C)C(CC#N)C(=O)O | CC(C)=CCC#N.O=C=O | 41.7 ± 0.7 | -6.8 ± 0.7
C#CC(CN(C)C)C(=O)O | C=C=CCN(C)C.O=C=O | 42.5 ± 0.7 | -8.0 ± 0.7
N/C=C(\Cl)OC(=O)F | N/C=C(/F)Cl.O=C=O | 73.2 ± 0.6 | -8.7 ± 0.6
C#CCCC(SC)C(=O)O | C#CCCCSC.O=C=O | 74.7 ± 0.7 | -5.0 ± 0.7
COCC(C)C(=O)O | CCCOC.O=C=O | 75.3 ± 0.3 | -4.2 ± 0.3
O=C(O)C(CCO)CC1CC1 | O=C=O.OCCCCC1CC1 | 76.0 ± 0.4 | -3.4 ± 0.4
COc1ccc(CC(C#N)C(=O)O)cc1 | COc1ccc(CCC#N)cc1.O=C=O | 76.0 ± 1.1 | -9.1 ± 1.1
O=C(O)CCC([SiH3])C(=O)O | O=C(O)CCC[SiH3].O=C=O | 76.5 ± 0.7 | -3.0 ± 0.7
CC(=O)CC(CO)C(=O)O | CC(=O)CCCO.O=C=O | 77.3 ± 0.4 | -3.1 ± 0.4
COC(C)C(=O)O | CCOC.O=C=O | 77.8 ± 0.3 | -5.3 ± 0.3
O=C(O)C(CC(F)F)C(F)(F)F | FC(F)CCC(F)(F)F.O=C=O | 78.1 ± 0.8 | -10.5 ± 0.8
CC(=O)NCC(N)C(=O)O | CC(=O)NCCN.O=C=O | 80.4 ± 0.7 | -4.1 ± 0.7
COCC(CC#N)C(=O)O | COCCCC#N.O=C=O | 81.9 ± 0.7 | -7.2 ± 0.7